Computed reactions and their energies (gas phase, electronic energies; ±0.7 kcal/mol)

CC1=C(C)[C@@H:1](F)[C@@]2(C)C1=[CH:2]2 → CC1=C2C(C)([C:1](F)=C1C)[CH2:2]2 ([1,5] hydrogen shift): broken C1-H3; formed C2-H3; ΔE -16.0 kcal/mol

CC1=[C:1](C)[C@@H](F)[C@:2]2([CH3:3])C=[C:4]12 → CC1=[C:4]=C[C:2](=[CH2:3])[C@H](F)[C@H:1]1C (rearrangement): broken C2-C4, C3-H5; formed C1-H5; ΔE -14.8 kcal/mol

CC1=C(C)[C@@H:1](F)[C@:2]2(C)C=C12 → CC(=C1C=[C:2]\1C)/C(C)=[CH:1]/F (ring opening): broken C1-C2; ΔE 0.4 kcal/mol